Loss of hydrogen fluoride, calculated (gas phase, no zero-point energy; products apart; closed-shell steps only; ±2 kJ/mol)

barrier, reaction energy in kJ/mol
CCNC(N)F>>CCNC=N.F  113  34
CSC(F)=C=CN>>CSC#CC=N.F  126  34
N#C[C@@]1(CF)O[C@@H]1N>>C=C(C#N)OC=N.F  168  -6
NCC1=CCCC1F>>F.NCC1=CCC=C1  225  44
FC1(F)OCC2=C1CC=N2>>F.Fc1occ2c1CC=N2  238  72
CCC[C@@](O)(F)[C@H](O)Cl>>CCC/C(O)=C(/O)Cl.F  246  99
CO[C@@H]1CO[C@@]1(C)F>>COC1=C(C)OC1.F  249  120
FC(F)C([SiH3])P>>F.F/C=C(\[SiH3])P  259  73
O=P(O)(O)OC(CO)CF>>C=C(CO)OP(=O)(O)O.F  274  47
O=C1[C@@H]2CC[C@@]1(F)NC2>>F.O=C1C2=NCC1CC2  350  258